Calculated barriers for different R in [R]CS(=O)(=O)O (electronic energies, gas phase; products apart; closed-shell steps only; lowest routes found; ±0.5 kcal/mol)

R = 2-thienyl: O=S(=O)(O)Cc1cccs1 → Cc1cccs1.O=S(=O)=O

| R | barrier (kcal/mol) | reaction energy (kcal/mol) |
|---|---|---|
| trimethylsilyl | 62 | 28 |
| silyl | 67 | 25 |
| dimethylphosphino | 70 | 27 |
| difluoromethyl | 71 | 20 |
| ethyl | 71 | 27 |
| chloromethyl | 71 | 24 |
| cyclobutyl | 71 | 27 |
| isopropyl | 71 | 26 |
| cyano | 72 | 18 |
| methyl | 72 | 27 |
| amino | 72 | 29 |
| allyl | 72 | 27 |
| 4-fluorophenyl | 72 | 27 |
| 2-thienyl | 72 | 26 |
| aminomethyl | 72 | 27 |
| isopropenyl | 72 | 25 |
| bromo | 72 | 21 |
| trifluoromethyl | 72 | 17 |
| hydroxy | 72 | 28 |
| fluoromethyl | 73 | 25 |
| mercapto | 73 | 26 |
| hydroxymethyl | 73 | 27 |
| chloro | 73 | 21 |
| trifluoromethoxy | 74 | 19 |
| cyanomethyl | 74 | 24 |